Calculated reaction path (gas phase, electronic energies; ±0.5 kcal/mol)

CC(=O)OC#CC(C)O → Cc1oc(C(C)O)[c-][o+]1 (ring closure (ring of 5))

17
reactant, positions in Å
C 1.6 2.5 2.6
C 1.1 1.3 1.8
O 1.4 0.2 2.0
O 0.2 1.7 0.9
C -0.3 0.7 0.1
C -0.7 -0.2 -0.6
C -1.3 -1.2 -1.5
C -0.3 -2.4 -1.7
O -1.5 -0.7 -2.8
H 2.1 3.2 1.8
H 2.2 2.2 3.3
H 0.7 3.0 3.0
H -2.2 -1.6 -1.0
H -0.7 -3.1 -2.3
H 0.6 -2.0 -2.1
H -0.1 -2.8 -0.7
H -2.0 0.1 -2.7

17
transition state, 28.6 kcal/mol above the reactant
C 1.4 2.0 2.1
C 0.5 1.3 1.1
O 0.6 0.2 0.8
O -0.4 2.1 0.6
C -1.2 1.4 -0.3
C -0.8 0.1 -0.4
C -1.0 -1.2 -1.1
C 0.3 -2.0 -1.1
O -1.4 -1.0 -2.4
H 2.3 2.2 1.7
H 1.5 1.3 3.0
H 1.0 2.9 2.4
H -1.8 -1.7 -0.5
H 0.1 -2.9 -1.6
H 1.1 -1.5 -1.6
H 0.6 -2.3 -0.1
H -2.0 -0.2 -2.4

17
product, 19.8 kcal/mol relative to the reactant
C 1.1 1.9 2.3
C 0.3 1.4 1.2
O 0.2 0.1 0.8
O -0.3 2.2 0.4
C -1.0 1.4 -0.7
C -0.6 0.1 -0.4
C -0.8 -1.2 -1.0
C 0.4 -1.9 -1.4
O -1.6 -1.0 -2.1
H 2.1 2.0 2.0
H 1.1 1.1 3.1
H 0.7 2.8 2.7
H -1.4 -1.8 -0.3
H 0.2 -2.9 -1.9
H 1.0 -1.3 -2.0
H 1.0 -2.1 -0.5
H -1.9 -0.1 -2.1

Bond lengths, start to saddle to product (Å; atoms in order): O3–C6 3.42, 1.82, 1.43


CCC1=CCC=N1 → CCC1=NCC=C1 ([1,5] hydrogen shift)

16
reactant, positions in Å
C -0.4 2.0 -1.2
C -0.1 0.6 -1.5
C 0.1 -0.2 -0.3
C -0.6 -1.2 0.3
C 0.1 -1.6 1.5
C 1.2 -0.7 1.5
N 1.3 0.1 0.5
H -0.6 2.6 -2.1
H 0.4 2.5 -0.6
H -1.3 2.1 -0.6
H -0.9 0.1 -2.1
H 0.8 0.5 -2.1
H -1.5 -1.6 -0.1
H 0.4 -2.7 1.5
H -0.5 -1.5 2.4
H 2.0 -0.7 2.3

16
transition state, 27.1 kcal/mol above the reactant
C -0.5 2.0 -1.1
C -0.2 0.6 -1.5
C 0.2 -0.2 -0.3
C -0.5 -1.4 0.1
C 0.2 -1.8 1.3
C 1.2 -0.8 1.5
N 1.2 0.1 0.6
H -0.7 2.6 -1.9
H 0.3 2.5 -0.5
H -1.4 2.0 -0.4
H -1.0 0.1 -2.0
H 0.7 0.6 -2.1
H -1.3 -1.9 -0.3
H 0.0 -2.7 1.9
H 0.1 -0.8 2.2
H 2.0 -0.9 2.3

16
product, -2.6 kcal/mol relative to the reactant
C -0.1 2.1 -1.3
C -0.4 0.6 -1.4
C -0.1 -0.2 -0.1
C -0.3 -1.6 0.0
C 0.1 -1.9 1.2
C 0.6 -0.7 1.9
N 0.4 0.4 0.9
H -0.4 2.6 -2.2
H 0.9 2.3 -1.1
H -0.7 2.5 -0.5
H -1.4 0.4 -1.6
H 0.2 0.2 -2.2
H -0.7 -2.3 -0.8
H 0.1 -2.9 1.7
H 0.1 -0.4 2.8
H 1.7 -0.7 2.2

Bond lengths, start to saddle to product (Å; atoms in order): C5–H15 1.09, 1.33, 2.17; C6–H15 2.15, 1.30, 1.09


O=NC#CC/C=C/[SiH3] → [SiH3][C@H]1ON=C=C2C[C@@H]21

15
reactant, positions in Å
O -4.1 1.4 2.3
N -3.7 0.2 2.4
C -2.4 -0.1 1.9
C -1.4 -0.5 1.5
C -0.1 -1.0 1.1
C 0.3 -0.5 -0.3
C 1.4 0.3 -0.6
Si 1.8 0.8 -2.3
H -0.1 -2.1 1.1
H 0.7 -0.7 1.8
H -0.4 -0.7 -1.1
H 2.0 0.5 0.3
H 1.9 2.3 -2.3
H 0.7 0.4 -3.2
H 3.1 0.3 -2.7

15
transition state, 34.7 kcal/mol above the reactant
O -1.2 1.5 0.5
N -2.2 0.6 0.7
C -1.7 -0.4 1.5
C -0.7 -1.2 1.3
C 0.6 -1.7 1.2
C 0.2 -0.9 -0.0
C 0.4 0.5 -0.1
Si 0.4 1.5 -1.7
H 0.7 -2.8 1.0
H 1.4 -1.3 1.8
H -0.1 -1.4 -0.9
H 1.0 0.9 0.8
H 0.2 2.9 -1.4
H -0.8 0.9 -2.5
H 1.6 1.3 -2.4

15
product, 21.1 kcal/mol relative to the reactant
O -1.3 1.3 0.3
N -2.2 0.6 1.2
C -1.6 -0.4 1.6
C -0.8 -1.3 1.2
C 0.6 -1.6 1.1
C -0.1 -0.9 -0.1
C -0.0 0.7 0.0
Si 0.5 1.4 -1.6
H 0.9 -2.6 0.9
H 1.4 -1.1 1.6
H -0.3 -1.4 -1.0
H 0.7 0.9 0.8
H 0.5 2.9 -1.5
H -0.4 1.0 -2.7
H 1.9 0.9 -1.9

Changing bonds at start, saddle and product (Å; atoms numbered as listed): O1–C7 6.21, 2.01, 1.45; C4–C6 2.46, 1.70, 1.49